Calculated reaction energies (electronic energies, gas phase; reactants and products apart; closed-shell steps only; ±0.6 kcal/mol)

Reactions of C/C(O)=C(/C)SC(F)[SiH3]
1. C=C(O)[C-](C)/[S+]=C/[SiH3].F; ΔE = +32.6 kcal/mol
2. CC(=O)[C@@H](C)S[C@H](F)[SiH3]; ΔE = -9.8 kcal/mol
3. C/C(O)=C(/C)SC=[SiH2].F; ΔE = +26.3 kcal/mol
4. C/C(O)=C(/C)S[SiH2]CF; ΔE = -21.2 kcal/mol
5. C/C(O)=C(/C)F.[SiH3]C=S; ΔE = +24.8 kcal/mol
6. C=C=C(C)SC(F)[SiH3].O; ΔE = +30.6 kcal/mol
7. C=C=C(C)O.FC([SiH3])S; ΔE = +40.6 kcal/mol

---

Reactions of CCOC(=S)S.NCC1C=C1
1. CCOC(=S)S[C@@H]1C[C@@H]1CN; ΔE = -51.6 kcal/mol
2. CCO[C@@H](S)S[C@@H]1C=C1CN; ΔE = -6.8 kcal/mol

---

Reactions of S=C[C@@H]1O[C@@]2(Cl)C[C@@H]12
1. O=C(Cl)C/C=C/C=S; ΔE = -47.7 kcal/mol
2. S/C=C1/O[C@@]2(Cl)C[C@@H]12; ΔE = -1.3 kcal/mol
3. ClC1=CC1.O=CC=S; ΔE = +29.3 kcal/mol

---

Reactions of CO[C@@](C)(O)NS[C@@](C)(F)Br
1. CC(=O)NSC(C)(F)Br.CO; ΔE = +0.2 kcal/mol
2. Br.C=C(F)SNC(C)(O)OC; ΔE = +21.6 kcal/mol
3. CC(F)(Br)SN.COC(C)=O; ΔE = -4.7 kcal/mol
4. CO/C(C)=N/SC(C)(F)Br.O; ΔE = +4.8 kcal/mol
5. C/C(O)=N\SC(C)(F)Br.CO; ΔE = +9.4 kcal/mol
6. CO/C(C)=N\SC(C)(F)Br.O; ΔE = +8.4 kcal/mol

---

Reactions of C[C@@]12N[C@@H]1[C@H]2F
1. CC(=N)/C=C/F; ΔE = -46.8 kcal/mol
2. C/C(C=N)=C\F; ΔE = -46.7 kcal/mol
3. CC1=[NH+][CH-]C1F; ΔE = +11.2 kcal/mol
4. CC1=NCC1F; ΔE = -36.0 kcal/mol
5. C[C@H]1N[C][C@H]1F; ΔE = +1.8 kcal/mol
6. C=C1[C@@H](N)[C@H]1F; ΔE = -13.3 kcal/mol

---

Reactions of C#C/C(C)=C\C([SiH3])(CN)NO
1. C#CC(C)/C=C(\[SiH3])NO.C=N; ΔE = +25.1 kcal/mol
2. CC1=C=C[SiH2]C(CN)(NO)C1; ΔE = -11.6 kcal/mol
3. C#C[C@@](C)(O)[C@H]([SiH3])C(=N)CN; ΔE = -39.4 kcal/mol
4. CC1=C=CONC([SiH3])(CN)C1; ΔE = +9.5 kcal/mol